Isomers by computed energy, kcal/mol (electronic energies, gas phase; best shapes found; ±0.7 kcal/mol)

| isomer | energy |
|---|---|
| CC1=CC[C@H](O)[C@]1(F)OCCl | 0.0 |
| C/C(CCC=O)=C(/F)OCCl | 12.9 |
| C=C[C@H](C)[C@](F)(C=O)OCCl | 16.3 |
| C[C@]12CC[C@H](O1)[C@]2(F)OCCl | 16.6 |

| isomer | energy |
|---|---|
| CC(=O)c1ccc(F)cc1 | 0.0 |
| O=CCc1ccc(F)cc1 | 9.2 |
| Fc1ccc(C2CO2)cc1 | 30.1 |
| O=C/C=C1/C=CC(F)=CC1 | 34.5 |
| FC1C=CC(=C2CO2)C=C1 | 64.8 |
| FC12C=CC(=CCO1)C=C2 | 88.1 |
| FC12C=CC(=COC1)C=C2 | 91.9 |
| Fc1ccc(C2[CH-][OH+]2)cc1 | 95.7 |
| FC1=C=CC(C2CO2)=CC1 | 105.6 |

| isomer | energy |
|---|---|
| C=CO[Si](C)(C)C | 0.0 |
| C[Si](C)(C)CC=O | 13.1 |
| C[Si](C)(C)C1CO1 | 42.0 |
| C[Si]1(C)CC1CO | 46.9 |

| isomer | energy |
|---|---|
| C=C1CON=C/C1=C/N | 0.0 |
| C=C1CC2=NO[C@H](N)[C@H]12 | 21.6 |
| CC1=C(C=N)C(N=O)C1 | 30.6 |
| C=C1CC(N=O)/C1=C/N | 31.9 |
| N[C@H]1ON2CC3=C1[C@@H]2C3 | 95.2 |